[4+2] cycloaddition: 10 computed examples (gas phase, no zero-point energy; relative to separate molecules; ±0.9 kcal/mol)

(barrier, reaction energy; kcal/mol)
C=COC.Cl[SiH2]Oc1ccccc1>>CO[C@H]1C[C@H]2C=C[C@@H]1C=C2O[SiH2]Cl  42  4
C=COC.Cl[SiH2]Oc1ccccc1>>CO[C@H]1C[C@@H]2C=C[C@H]1C(O[SiH2]Cl)=C2  37  3
C=CC(=C)OC.O=C[SiH2]Cl>>COC1=CCC([SiH2]Cl)OC1  21  -30
C#[N+][O-].COc1ccc([SiH2]Cl)cc1>>CO[C@@]12C=C[C@@]([SiH2]Cl)(C=C1)[N+]([O-])=C2  44  13
C=COC.Cl[SiH2]c1ccccc1>>CO[C@H]1C[C@@]2([SiH2]Cl)C=C[C@@H]1C=C2  40  7
Cl[SiH2]Oc1ccccc1.c1ccoc1>>Cl[SiH2]O[C@]12C=CC=C[C@H]1[C@@H]1C=C[C@H]2O1  44  21
CC#C[SiH2]Cl.Oc1ccccc1>>CC1=C([SiH2]Cl)[C@H]2C=C[C@@H]1C(O)=C2  38  1
Cl[SiH2]Oc1ccccc1.c1ccoc1>>Cl[SiH2]OC1=C[C@H]2C=C[C@@H]1[C@H]1OC=C[C@@H]21  42  14
C=C[SiH2]Cl.Nc1ccccc1>>N[C@@]12C=C[C@@H](C=C1)[C@H]([SiH2]Cl)C2  33  5
C1=CCC=C1.CC#C[SiH2]Cl>>CC1=C([SiH2]Cl)[C@H]2C=C[C@@H]1C2  19  -27